Lowest calculated barriers found (gas phase, electronic energies; reactants and products apart; closed-shell steps only; machine-learned potential)

N[C@H]1CC=C1[C@@H](S)OC=O
* C=C/C(=C/N)C(S)OC=O, barrier 24 ± 1 kcal/mol   ΔE -15 ± 1 kcal/mol
* NC1CC=C1C=S.O=CO, barrier 26 ± 1 kcal/mol   ΔE 8 ± 1 kcal/mol
* O=CN[C@H]1CC=C1[C@H](O)S, barrier 48 ± 1 kcal/mol   ΔE -7 ± 1 kcal/mol

C=C=C1[C@H](C)C(S)=C(F)[C@@H]1S
* C=C=CC(C)/C(S)=C(/F)C=S, barrier 53 ± 2 kcal/mol   ΔE 15 ± 1 kcal/mol
* C=C=C(CC)C(S)C(F)=C=S, barrier 75 ± 1 kcal/mol   ΔE 30 ± 1 kcal/mol

COc1ccc(/C=C/[O-])cc1
* COc1ccc(/[C-]=C/O)cc1, barrier 61 ± 1 kcal/mol   ΔE 38 ± 1 kcal/mol
* COc1ccc(/C=[C-]/O)cc1, barrier 70 ± 1 kcal/mol   ΔE 40 ± 1 kcal/mol

C=C=CC1C=N1.CNCOCO
* C=C(CC1C=N1)OCOCNC, barrier 51 ± 1 kcal/mol   ΔE -31 ± 1 kcal/mol
* C=C=CC1[C]N1.CNCOCO, barrier 51 ± 1 kcal/mol   ΔE 30 ± 1 kcal/mol

[SiH3]C1=CCCO1
* O=C([SiH3])C1CC1, barrier 58 ± 1 kcal/mol   ΔE 9 ± 1 kcal/mol
* C/C=C\C(=O)[SiH3], barrier 68 ± 1 kcal/mol   ΔE 5 ± 1 kcal/mol
* [SiH3]C1=C[CH-]C[OH+]1, barrier 80 ± 1 kcal/mol   ΔE 70 ± 1 kcal/mol
* [SiH3][C@H]1O[C@H]2C[C@@H]12, barrier 93 ± 1 kcal/mol   ΔE 39 ± 1 kcal/mol

CSC(C[SiH3])CBr
* Br.C=C(C[SiH3])SC, barrier 58 ± 1 kcal/mol   ΔE 17 ± 1 kcal/mol
* CS.[SiH3]/C=C\CBr, barrier 70 ± 1 kcal/mol   ΔE 25 ± 1 kcal/mol
* CS.[SiH3]/C=C/CBr, barrier 70 ± 1 kcal/mol   ΔE 23 ± 1 kcal/mol
* CS.[SiH3]C/C=C/Br, barrier 72 ± 2 kcal/mol   ΔE 25 ± 1 kcal/mol
* CSC(C)C[SiH2]Br, barrier 76 ± 1 kcal/mol   ΔE -36 ± 1 kcal/mol

CSC(=S)C(C)=C=C(C)O
* [CH2-][S+]1S/C1=C(C)/C=C(/C)O, barrier 42 ± 1 kcal/mol   ΔE 22 ± 1 kcal/mol
* CSC(=S)/C(C)=C/C(C)=O, barrier 46 ± 1 kcal/mol   ΔE -22 ± 1 kcal/mol
* CSC1=C(C)[C@H]2C[C@@]2(O)S1, barrier 53 ± 1 kcal/mol   ΔE -9 ± 1 kcal/mol
* C.CSC(=S)C#CC(C)=O, barrier 83 ± 1 kcal/mol   ΔE 19 ± 1 kcal/mol
* C.CSC(=S)C(C)=C=C=O, barrier 98 ± 1 kcal/mol   ΔE 16 ± 1 kcal/mol

N#COC1C=C(O)C1=N
* N=C1C=CC1(O)N=C=O, barrier 21 ± 1 kcal/mol   ΔE -21 ± 1 kcal/mol
* N#CO/C=C/C(O)=C=N, barrier 41 ± 1 kcal/mol   ΔE 14 ± 1 kcal/mol
* O=C=NNC1=C(O)C=C1, barrier 61 ± 1 kcal/mol   ΔE 53 ± 1 kcal/mol
* N=C1N=C2C(O)=CC2O1, barrier 74 ± 1 kcal/mol   ΔE 3 ± 1 kcal/mol
* N#COC1CC(=O)C1=N, barrier 77 ± 1 kcal/mol   ΔE -3 ± 1 kcal/mol
* N#COC(C#N)/C=C/O, barrier 91 ± 1 kcal/mol   ΔE -10 ± 1 kcal/mol

C=C1CC(Cl)C(=O)CO1
* C=C1OCC(=O)CC1Cl, barrier 54 ± 1 kcal/mol   ΔE -2 ± 1 kcal/mol
* C=C1C=CC(=O)CO1.Cl, barrier 58 ± 1 kcal/mol   ΔE 8 ± 1 kcal/mol
* C[C@]12C[C@@]1(Cl)C(=O)CO2, barrier 71 ± 1 kcal/mol   ΔE 7 ± 1 kcal/mol
* C=C1CC(Cl)=C(O)CO1, barrier 76 ± 1 kcal/mol   ΔE 4 ± 1 kcal/mol
* C#CCC(Cl)C(=O)CO, barrier 82 ± 1 kcal/mol   ΔE 23 ± 1 kcal/mol

C=CN1CO1.CC(C)=N[SiH3]
* C=O.CC1(C)N=CCN1[SiH3], barrier 22 ± 1 kcal/mol   ΔE -62 ± 1 kcal/mol
* C=C(C)N([SiH3])CCN1CO1, barrier 43 ± 1 kcal/mol   ΔE -18 ± 1 kcal/mol

N=NC1=COCN1
* N#N.[C-]1=COC[NH2+]1, barrier 42 ± 1 kcal/mol   ΔE 5 ± 1 kcal/mol
* [NH2+]=NC1=COC[N-]1, barrier 59 ± 1 kcal/mol   ΔE 13 ± 2 kcal/mol
* C=NC(C=O)N=N, barrier 79 ± 2 kcal/mol   ΔE 7 ± 1 kcal/mol

O=C1[C@H]2C[C@@]2(Cl)[C@@]1(F)C(F)=S
* O=C=CC/C(Cl)=C(/F)C(F)=S, barrier 25 ± 1 kcal/mol   ΔE -10 ± 1 kcal/mol
* O=C1CC=C(Cl)C1(F)C(F)=S, barrier 59 ± 2 kcal/mol   ΔE -30 ± 1 kcal/mol
* FC(=S)[C@@]1(F)[C@H]2C[C@]21Cl.[C-]#[O+], barrier 60 ± 2 kcal/mol   ΔE 19 ± 1 kcal/mol
* O=C1C=C(Cl)CC1(F)C(F)=S, barrier 63 ± 2 kcal/mol   ΔE -36 ± 1 kcal/mol